Calculated start, saddle point and product (gas phase, no zero-point energy; ±0.6 kcal/mol)

C[C@H]1OC(=O)C(=O)[C@H]1F → C/C=C\F.O=C=O.[C-]#[O+]

14
reactant, positions in Å
C 0.94 -0.39 1.49
C 0.19 0.37 0.44
O 1.07 0.60 -0.70
C 0.40 0.59 -1.87
O 0.88 0.86 -2.92
C -1.04 0.17 -1.57
O -1.96 0.24 -2.33
C -1.04 -0.32 -0.13
F -0.83 -1.69 -0.18
H 0.30 -0.55 2.36
H 1.82 0.18 1.80
H 1.26 -1.36 1.10
H -0.11 1.36 0.81
H -1.96 -0.13 0.41

14
transition state, 46 kcal/mol above the reactant
C 0.93 -0.56 1.45
C -0.15 0.24 0.83
O 1.22 0.99 -0.73
C 0.73 0.87 -1.84
O 0.97 1.06 -3.01
C -0.84 0.19 -1.71
O -1.66 -0.07 -2.47
C -1.19 -0.30 0.10
F -1.25 -1.65 -0.03
H 0.67 -0.74 2.50
H 1.87 -0.01 1.42
H 1.05 -1.52 0.97
H -0.25 1.28 1.10
H -2.17 0.15 0.14

14
product, -10 kcal/mol relative to the reactant
C 0.66 -0.53 1.60
C -0.65 0.14 1.37
O 2.10 1.13 -1.18
C 2.11 1.20 -2.34
O 2.12 1.28 -3.50
C -0.82 -0.05 -2.59
O -1.88 -0.36 -2.81
C -1.68 -0.39 0.72
F -1.61 -1.63 0.18
H 0.87 -0.59 2.67
H 1.47 0.04 1.14
H 0.67 -1.53 1.19
H -0.81 1.14 1.75
H -2.63 0.08 0.54

Bond lengths, start to saddle to product (Å; atoms in order): C2–O3 1.46, 2.21, 3.88; C4–C6 1.54, 1.71, 3.19; C6–C8 1.52, 1.91, 3.43